Calculated reactions (gas phase, electronic energies; ±0.016 eV)

reaction, barrier (eV)
SC1=COC1 >> C=C(S)C=O  1.14
SC1=COC1 >> C1O[C@H]2S[C@@H]12  1.86
SC1=COC1 >> C#CS.C=O  3.39